Computed reactions, easiest found (gas phase, no zero-point energy; relative to separate molecules; products apart, ions in contact; from a machine-learned potential)

**CC1(OO)ON2N(O)N21**
→ C/C(=N/N(O)N=O)OO: barrier 32.5 ± 0.6 kcal/mol, energy change -35.0 ± 0.7 kcal/mol
→ CC(=O)OO.ON1N=N1: barrier 34.0 ± 0.9 kcal/mol, energy change -46.7 ± 0.6 kcal/mol
→ CC1(OO)[NH+]=NO1.[N-]=O: barrier 42.0 ± 0.7 kcal/mol, energy change -10.1 ± 2.1 kcal/mol
→ CC1(OO)[N-]/[N+](=N\O)O1: barrier 45.6 ± 2.1 kcal/mol, energy change -17.0 ± 0.6 kcal/mol

* * *

**C=C(F)NCC.CSCO[SiH3]**
→ CCNC(F)C[SiH2]OCSC: barrier 29.3 ± 0.8 kcal/mol, energy change -33.3 ± 0.8 kcal/mol